Loss of hydrogen, calculated barrier and reaction energy (gas phase, electronic energies; products apart; closed-shell steps only; from a machine-learned potential)

(barrier, reaction energy; kcal/mol)
O=CCCS → O=C1CCS1.[H][H]: 71.8 ± 0.4, +18.0 ± 0.3
C1CCC2=C(C1)C2 → C1=C2CC2=CCC1.[H][H]: 61.8 ± 0.3, +38.5 ± 0.3
C1CCC2=C(C1)C2 → C1=C2C=C2CCC1.[H][H]: 77.6 ± 0.4, +42.0 ± 0.3
COCC(S)C=O → COCC1SC1=O.[H][H]: 61.6 ± 0.5, +30.9 ± 0.5
CC(C=O)CO → CC(C=O)C=O.[H][H]: 95.2 ± 0.3, +28.0 ± 0.2
CC=C=C(CO)C([SiH3])N(C)C → CC=C=C1CO[SiH2]C1N(C)C.[H][H]: 42.8 ± 0.8, -9.0 ± 0.8
CC(C=O)C(C)(C)C → CC(=C=O)C(C)(C)C.[H][H]: 78.8 ± 0.3, +34.0 ± 0.3
N/C(Br)=C(\O)Cl → N=C(Br)C(=O)Cl.[H][H]: 70.1 ± 0.4, +18.5 ± 0.4
CC1=C(C)C1ON → C=C1C(=C)C1ON.[H][H]: 74.0 ± 0.5, +43.6 ± 0.5
NC(C=O)C[SiH3] → O=CC1C[SiH2]N1.[H][H]: 67.1 ± 0.4, +16.1 ± 0.4
CC(S)C=O → CC1SC1=O.[H][H]: 62.5 ± 0.4, +32.4 ± 0.4
O=CCCC(F)(F)F → O=C=CCC(F)(F)F.[H][H]: 85.8 ± 0.6, +35.6 ± 0.6